Calculated reactions, lowest barriers found (gas phase, no zero-point energy; products apart)

N#CN(N)C1=CC1
1. C=C[C]N(N)C#N; Ea = 37.2 ± 0.5 kcal/mol   energy change 4.3 ± 0.5 kcal/mol
2. C#N.NN=C1C=C1; Ea = 67.2 ± 0.5 kcal/mol   energy change 14.1 ± 0.5 kcal/mol
3. N=C1NN1C1=CC1; Ea = 93.5 ± 0.5 kcal/mol   energy change 23.7 ± 0.5 kcal/mol
C[C@@H]([C@H]1SCC1=N)[C@H](N)O
1. C[C@H](C=O)[C@H]1SCC1=N.N; Ea = 40.1 ± 0.7 kcal/mol   energy change 11.9 ± 0.7 kcal/mol
2. C[C@@H]1[C@@H](O)N[C@]2(N)CS[C@H]12; Ea = 44.2 ± 0.7 kcal/mol   energy change -11.8 ± 0.7 kcal/mol
3. C/C(=C\C(=N)CS)C(N)O; Ea = 53.3 ± 2.1 kcal/mol   energy change 2.5 ± 0.7 kcal/mol
4. C[C@H](C=N)[C@H]1SCC1=N.O; Ea = 55.8 ± 0.7 kcal/mol   energy change 14.8 ± 0.7 kcal/mol
5. CS[C@@H](C#N)[C@H](C)[C@H](N)O; Ea = 86.5 ± 0.7 kcal/mol   energy change -10.5 ± 0.7 kcal/mol
6. C[C@@H](CSCC#N)[C@H](N)O; Ea = 87.0 ± 0.7 kcal/mol   energy change -10.8 ± 0.7 kcal/mol
CC1=CC(O)C(Br)=N1
1. CC1=NC(Br)C(O)=C1; Ea = 28.5 ± 0.6 kcal/mol   energy change -8.8 ± 0.6 kcal/mol
2. CC1=NC(Br)=C(O)C1; Ea = 30.1 ± 0.6 kcal/mol   energy change -6.7 ± 0.6 kcal/mol
3. CC1=NC(O)(Br)C=C1; Ea = 42.2 ± 0.6 kcal/mol   energy change -9.2 ± 0.6 kcal/mol
4. CC1=NC(Br)=CC1O; Ea = 62.0 ± 0.6 kcal/mol   energy change 1.0 ± 0.6 kcal/mol
5. CC1=N[C@]2(Br)O[C@@H]2C1; Ea = 65.5 ± 0.7 kcal/mol   energy change 9.3 ± 0.6 kcal/mol